[R]CN=C=O with methanol (addition): calculated barriers for 5 substituents R (gas phase, electronic energies; relative to separate molecules; lowest routes found; ±0.6 kcal/mol)

R = dimethylphosphino: CO.CP(C)CN=C=O → CO/C(O)=N\CP(C)C

| R | barrier relative to R = H (kcal/mol) | reaction energy (kcal/mol) |
|---|---|---|
| silyl | -0.8 | -6.5 |
| H | 0.0 | -4.9 |
| methoxy | 1.1 | -5.0 |
| propynyl | 2.3 | -5.3 |
| dimethylphosphino | 3.1 | -5.4 |
(R = H: 40.4 kcal/mol)